[R]C1COCO1: calculated barriers for 23 substituents R (gas phase, no zero-point energy; closed-shell steps only; lowest routes found)

R = benzyl: c1ccc(CC2COCO2)cc1 → O=COCCCc1ccccc1

| R | barrier (kcal/mol) | reaction energy (kcal/mol) |
|---|---|---|
| 2-thienyl | 69.3 ± 2.1 | -18.9 ± 0.7 |
| 4-methoxyphenyl | 72.3 ± 2.2 | -18.8 ± 0.5 |
| methylthio | 73.5 ± 0.5 | -16.8 ± 0.5 |
| hydroxy | 78.8 ± 0.4 | -10.2 ± 0.2 |
| H | 83.1 ± 2.0 | -22.1 ± 0.2 |
| oxiranyl | 83.7 ± 2.0 | -18.4 ± 0.3 |
| phenoxy | 83.7 ± 0.5 | -10.2 ± 0.5 |
| chloro | 84.5 ± 2.1 | -15.6 ± 0.4 |
| chloromethyl | 85.1 ± 2.1 | -17.7 ± 0.5 |
| isopropyl | 85.5 ± 2.0 | -16.9 ± 0.3 |
| tert-butyl | 85.6 ± 2.0 | -16.5 ± 0.4 |
| benzyl | 85.7 ± 2.1 | -17.1 ± 0.5 |
| ethyl | 86.2 ± 2.0 | -17.1 ± 0.3 |
| allyl | 86.5 ± 2.0 | -17.2 ± 0.3 |
| dimethylphosphino | 86.6 ± 2.1 | -19.7 ± 0.6 |
| 2-hydroxyethyl | 87.1 ± 2.0 | -15.6 ± 0.3 |
| cyclopropyl | 87.6 ± 0.3 | -17.7 ± 0.3 |
| 2-oxopropyl | 87.9 ± 2.0 | -17.6 ± 0.4 |
| aminomethyl | 88.1 ± 2.1 | -17.0 ± 0.5 |
| propargyl | 88.2 ± 2.0 | -18.5 ± 0.3 |
| hydroxymethyl | 88.3 ± 2.0 | -19.1 ± 0.3 |
| fluoro | 89.2 ± 0.6 | -9.3 ± 0.4 |
| acetoxy | 90.9 ± 2.0 | -13.1 ± 0.4 |